Calculated barriers (electronic energies, gas phase; machine-learned potential, ±0.6 kcal/mol)

product, barrier (kcal/mol)

# C=NC1N=CC=C1N
C=NC1=NC=CC1N	32.2  ([1,5] hydrogen shift)
C=[NH+]C1[N-]C=CC1=N	35.6  ([1,4] hydrogen shift)
C=Nc1[nH]ccc1N	36.5  ([1,5] hydrogen shift)
C=NC1(N)C=CN=C1	39.1  ([1,5] shift of a group)
C#N.NC1=CCN=C1	45.6  (loss of hydrogen cyanide)
C#N.NC1=CN=CC1	55.6  (loss of hydrogen cyanide)
C=NC1NC=CC1=N	97.5  ([1,5] hydrogen shift)

# CC(C)(C)C#COCS
C=S.CC(C)(C)C=C=O	24.9
C=S.CC(C)(C)C#CO	48.8
C=O.CC(C)(C)C#CS	65.1  (loss of formaldehyde)